Computed reactions, easiest found (gas phase, electronic energies; products apart, ions in contact; closed-shell steps only)

product, barrier, reaction energy (kcal/mol)

# COC[O+](CCC(C)=O)COC
CCC(C)=O.COCO/C=[O+]/C	56.1 ± 0.5	-18.5 ± 0.5


# CCC(C)C/N=N\C
CCC(C)CC.N#N	50.0 ± 2.1	-62.4 ± 0.6  (loss of nitrogen)
C=NN=C.CCCC	76.5 ± 2.1	11.8 ± 0.6


# CNC(COC)NO
CN.COC/C=N/O	51.4 ± 0.6	10.6 ± 0.6  (loss of methylamine)
CN.COC/C=N\O	57.9 ± 0.6	10.3 ± 0.6  (loss of methylamine)
C/N=C/COC.NO	59.6 ± 0.6	18.8 ± 0.6
CNC(=N)COC.O	62.8 ± 0.6	-37.2 ± 0.6  (loss of water)
CN/C=N\O.COC	84.6 ± 0.6	11.2 ± 0.6


# C#C/C=C(/C)[SiH3]
C=C=CC(C)=[SiH2]	40.1 ± 0.5	16.1 ± 0.4  ([1,5] hydrogen shift)
CC1C=C=C[SiH2]1	65.0 ± 0.5	14.0 ± 0.4


# C[C@@]12CC[Si@@]1(C)[C@H]2O
C=C(C)C(O)[Si](=C)C	45.9 ± 2.1	-4.9 ± 0.6


# C[C@@H]1COC(C=O)=C[C@@]1(C)O
C/C(O)=C/C(=O)C=O.C=CC	49.0 ± 0.5	14.4 ± 0.4  (retro-[4+2] cycloaddition)
C/C(O)=C\C(=O)C=O.C=CC	55.5 ± 0.5	23.4 ± 0.4  (retro-[4+2] cycloaddition)
C[C@@H]1CO/C(=C/O)[C@H]2O[C@@]12C	62.9 ± 0.5	23.9 ± 0.5
C=C(C=O)OCC(C)C(C)=O	68.2 ± 2.1	8.5 ± 0.4
C[C@@H]1CO/C(=C/O)[C@@H]2C[C@]12O	70.7 ± 0.4	23.2 ± 0.5
C=C(C)C(C)(O)CC(=O)C=O	77.6 ± 0.4	6.8 ± 0.4
C.CC1COC(C=O)=CC1=O	87.7 ± 0.5	5.9 ± 0.5  (loss of methane)
CCCO/C(C=O)=C\C(C)=O	90.0 ± 0.5	10.1 ± 0.4